Isomers, calculated energies in kcal/mol (gas phase, no zero-point energy; best shapes found; machine-learned potential)

isomer,energy
CC(C#N)OCP,0.0
C=[PH2]OC(C)C#N,7.9 ± 0.5
C[C@H]1[C]N[C@@H](P)O1,31.1 ± 0.5

---

isomer,energy
O=C1[C@@H]2CNC[C@H]12,0.0
C=NCC1CC1=O,14.9 ± 0.5
C=NCC1C=C1O,35.1 ± 0.5
C1=C2OCNCC12,36.5 ± 0.5

---

isomer,energy
O=CC1CCC=C1C(F)F,0.0
O/C=C1/CCC=C1C(F)F,6.0 ± 0.7
O[C@H]1[C@H]2CC=C[C@@]12C(F)F,15.9 ± 0.7
FC(F)=C1[C@H]2CC[C@@H]1OC2,17.3 ± 0.7
O[C@@H]1[C@H]2CC[C@@H]1C2=C(F)F,32.4 ± 0.7
O/C=C/CCC=C=C(F)F,49.6 ± 0.7

---

isomer,energy
CC(C)[C@H]1OPCCN[C@H]1N,0.0
CC(C)/C(=C/N)OPCCN,8.7 ± 0.8
C[C@H]1C[C@]1(CN)OPCCN,24.7 ± 0.8

---

isomer,energy
CC1=NCC(F)=C1S,0.0
CC1=NC(F)C=C1S,0.4 ± 0.6
CC1=NC=CC1(F)S,6.5 ± 0.6
CC1=C(S)C(F)C=N1,6.9 ± 0.6
CC1=NC=C(F)C1S,6.9 ± 0.6

---

isomer,energy
C/[O+]=C(\O)CBr,0.0
C[OH+]C(=O)CBr,20.7 ± 0.4
CO/C([OH2+])=C/Br,45.5 ± 0.5

---

isomer,energy
C[Si](C)(C)OC(=O)C1C=CCC1,0.0
C[Si](C)(C)C1C=C(C(=O)O)CC1,21.9 ± 0.9
C[Si](C)(C)C1=CCCC1C(=O)O,22.4 ± 0.8
C/C=C\C(=C\C(=O)O)[Si](C)(C)C,39.3 ± 0.8
C=C/C=C(\C=C(O)O)[Si](C)(C)C,62.4 ± 0.8

---

isomer,energy
C=N[C@](O)(CS)[C@H](C)P,0.0
CNC(O)(CS)C(C)=P,4.3 ± 0.6
CNC(C)(P)/C(O)=C/S,8.2 ± 0.6
CN1[C@@](C)(P)[C@@]1(O)CS,15.7 ± 0.6
C[C-](P)/[N+](C)=C(/O)CS,40.1 ± 0.7
C[C-](P)/[N+](C)=C(\O)CS,46.6 ± 0.7

---

isomer,energy
O[C@@H]1CS[C@H]2CCC=C12,0.0
O=C/C=C1\CCCC1S,3.9 ± 0.6
O=CCC1=CCCC1S,5.6 ± 0.6
OC/C=C1/C=CCC1S,12.4 ± 0.6
OC/C=C1\C=CCC1S,14.4 ± 0.6
S[C@H]1CCC=C1[C@H]1CO1,26.4 ± 0.6

---

isomer,energy
CC1=C=COO1,0.0
C=C=C=COO,9.2 ± 0.3
CC#C/C=[O+]\[O-],19.4 ± 0.2